Dissociation, calculated barrier and reaction energy (gas phase, no zero-point energy; products apart, ions in contact)

(barrier, reaction energy; kJ/mol)
O=[NH+]CSC([O-])(F)S>>O=C(F)S.O=[NH+]C[S-]  6 ± 2  -89 ± 3
C#CN([O-])S[NH+]=O>>C#CN=O.O=[NH+][S-]  5 ± 9  -23 ± 9
CSN(N)SO>>C[S-].[NH2+]=NSO  186 ± 9  131 ± 2
O=[NH+]CSC([O-])(F)S>>O=[NH+]CSC(=O)F.[SH-]  50 ± 9  -36 ± 9
CC(=S)SC(N)(Br)CN>>CC(=S)SC(=[NH2+])CN.[Br-]  86 ± 3  34 ± 3
C#C[C@@]1(SC)N=CO[C@@H]1Br>>C#CC1=NC=[O+]C1Br.C[S-]  206 ± 10  197 ± 9
CNC(C)(C)SN>>C[NH+]=C(C)C.N[S-]  225 ± 9  211 ± 9
CN[C@@]1(Cl)SCC[C@@H]1O>>C/[NH+]=C1\SCCC1O.[Cl-]  77 ± 3  -29 ± 3